Calculated start, saddle point and product (gas phase, no zero-point energy; ±0.8 kcal/mol)

C=C(OC(N)C(C)=O)C1=CC1 → C=C(O)C1=CC1.CC(=O)C=N

Start (Å)
C 0.21 -2.23 -0.00
C 0.57 -0.99 -0.38
O -0.12 0.16 -0.15
C -1.38 0.03 0.54
N -2.45 -0.46 -0.24
C -1.66 1.48 0.97
C -0.83 1.99 2.10
O -2.49 2.14 0.39
C 1.80 -0.72 -1.10
C 2.93 -1.12 -1.59
C 2.57 0.33 -1.84
H 0.87 -3.04 -0.25
H -0.70 -2.45 0.53
H -1.21 -0.60 1.42
H -2.21 -1.30 -0.75
H -2.78 0.26 -0.87
H -1.07 1.44 3.01
H 0.23 1.82 1.89
H -1.02 3.05 2.25
H 3.66 -1.89 -1.74
H 2.25 0.63 -2.82
H 3.08 1.10 -1.27

Saddle point (Å), 46.8 kcal/mol above the start
C 0.24 -3.37 -0.36
C 0.22 -2.02 -0.51
O -0.77 -1.23 -0.18
C -1.67 0.82 0.80
N -2.37 0.55 -0.25
C -1.15 2.21 0.97
C -0.17 2.43 2.08
O -1.53 3.07 0.20
C 1.39 -1.34 -1.07
C 2.65 -1.26 -1.37
C 1.83 -0.02 -1.63
H 1.10 -3.94 -0.67
H -0.61 -3.89 0.06
H -1.45 0.01 1.48
H -2.30 -0.45 -0.53
H -2.49 1.29 -0.93
H -0.61 2.15 3.03
H 0.69 1.78 1.91
H 0.14 3.47 2.10
H 3.64 -1.68 -1.40
H 1.56 0.24 -2.65
H 1.93 0.84 -0.97

Product (Å), 8.0 kcal/mol from the start
C -0.18 -3.87 -0.35
C -0.24 -2.56 -0.62
O -1.32 -1.83 -0.26
C -0.82 1.38 0.76
N -1.26 0.99 -0.36
C -0.71 2.84 1.13
C -0.15 3.17 2.48
O -1.07 3.68 0.32
C 0.85 -1.87 -1.29
C 2.01 -1.87 -1.85
C 1.31 -0.54 -1.82
H 0.70 -4.44 -0.64
H -0.99 -4.37 0.15
H -0.50 0.63 1.49
H -1.22 -0.90 -0.52
H -1.51 1.82 -0.92
H -0.76 2.69 3.25
H 0.85 2.76 2.56
H -0.14 4.24 2.63
H 2.90 -2.39 -2.17
H 0.86 -0.15 -2.73
H 1.64 0.22 -1.13

Changing bonds at start, saddle and product (Å; atoms numbered as listed): O3–C4 1.44, 2.44, 3.40; N5–H15 1.01, 1.04, 1.90; O3–H15 2.62, 1.76, 0.97